Easiest reactions found, calculated (gas phase, electronic energies; closed-shell steps only; from a machine-learned potential)

reaction, barrier, reaction energy (eV)
C#C[C@]1(C)CCCN[C@H]1C>>C=C=C(C)CCC/N=C\C,2.62 ± 0.03,+0.68 ± 0.03
C#C[C@]1(C)CCCN[C@H]1C>>C#C[C@]1(C)C[CH-]C[NH2+][C@H]1C,3.41 ± 0.03,+3.24 ± 0.03
C#C[C@]1(C)CCCN[C@H]1C>>C#C[C@](C)(CC)[C@H](C)N=C,3.89 ± 0.09,+0.72 ± 0.03
C#C[C@]1(C)CCCN[C@H]1C>>C=C1[C@@H]2CCN[C@@H](C)[C@]12C,4.57 ± 0.03,+0.34 ± 0.03